Isomers, calculated energies in kcal/mol (electronic energies, gas phase; best shapes found; machine-learned potential, ±0.5 kcal/mol)

NCC(S)C(=O)CCl < NC[C@@H]1S[C@]1(O)CCl < NCC(S)/C(Cl)=C\O < NCC(S)/C(O)=C\Cl < O[C@@]1(CCl)NC[C@@H]1S
0.0, 8.2, 11.5, 11.9, 15.2

---

C/C=C(/C)O[SiH3] < CC(=O)C(C)[SiH3] < C/C(O)=C(\C)[SiH3] < C=C(O)C(C)[SiH3] < CC(=[OH+])C(C)[SiH2-]
0.0, 10.2, 20.4, 23.0, 51.6

---

C=[N+](C)/C=C\CO < C=[N+](C)CC1CO1 < C=NCC1C[O+]1C < C=[N+]([CH2-])CC1C[OH+]1
0.0, 12.8, 42.3, 81.9

---

CNNC(N)=O < NNCC(N)=O < N=C(O)CNN < NC1(O)CNN1
0.0, 5.8, 19.3, 34.2